Calculated reaction energies (gas phase, electronic energies; products apart; ±0.6 kcal/mol)

Reactant: C/C=C\C#COC(C)(N)F
Product: C/C=C\C=C=O.CC(=N)F
Reaction energy: -14.6 kcal/mol

Reactant: C/C=C\C#COC(C)(N)F
Product: C/C=C\C#COC(C)=N.F
Reaction energy: 11.5 kcal/mol

Reactant: CSC[NH2+][B-](F)(F)F
Product: CSCNB(F)F.F
Reaction energy: 31.1 kcal/mol

Reactant: CSC[NH2+][B-](F)(F)F
Product: C=[NH+][B-](F)(F)F.CS
Reaction energy: 25.0 kcal/mol

Reactant: CSC[NH2+][B-](F)(F)F
Product: CS/C=[NH+]/[B-](F)(F)F.[H][H]
Reaction energy: 30.5 kcal/mol

Reactant: O=C=NC1(F)CCC1
Product: O=C(F)N=C1CCC1
Reaction energy: 4.5 kcal/mol

Reactant: O=C=NC1(F)CCC1
Product: FC1=CCC1.N#CO
Reaction energy: 50.6 kcal/mol

Reactant: O=C=NC1(F)CCC1
Product: O=C1CCCC(F)=N1
Reaction energy: -14.5 kcal/mol

Reactant: O=C=NC1(F)CCC1
Product: FC1=CCC1.N=C=O
Reaction energy: 25.9 kcal/mol

Reactant: O=C=NC1(F)CCC1
Product: O=C=NCC1(F)CC1
Reaction energy: 9.6 kcal/mol

Reactant: O=C=NC1(F)CCC1
Product: OC1=N[C@@]2(F)C[C@@H]1C2
Reaction energy: 18.8 kcal/mol